Addition: 15 computed examples (gas phase, electronic energies; relative to separate molecules; closed-shell steps only; from a machine-learned potential)

(barrier; kcal/mol)
O=C(S)CCS.O=C=C=C(O)Br | O=C=C(C(=O)Br)C(O)(S)CCS | 3 ± 1
C/C(N)=C(/C)S.Cl/C=C1/C[SiH2]1 | CC(=S)[C@](C)(N)[C@H](Cl)[C@@H]1C[SiH2]1 | 13 ± 1
NC#CCNS.S=C(Br)N1CN1 | N=C=C(CNS)SC(Br)N1CN1 | 17 ± 1
C=CNCCF.FN1OC1CS | C[C@H](NCCF)SC[C@H]1ON1F | 20 ± 1
C#C/C(N)=C/C.SC1=CCP1 | C/C=C(N)/C=C/C1CPC1=S | 24 ± 1
C=C(CF)NO.C=C1ONC1O | C[C@]1(C/C(CF)=N\O)ON[C@H]1O | 29 ± 1
C=C(C)C(=O)Br.C=C(C)P(C)F | C=C(CC(C)(C)C(=O)Br)P(C)F | 31 ± 1
C#CNC(F)P.C/C(S)=C/O | C=C(NC(F)P)O/C=C(/C)S | 33 ± 1
CC/C(F)=C/S.NOC(=S)Br | C/C=C(\F)[C@H](S)[C@@](S)(Br)ON | 37 ± 1
FC1CPCO1.O=NC1=CC1 | O/N=C1/C[C@H]1[C@H]1PCO[C@@H]1F | 37 ± 1
N[C@]1(Cl)O[C@H]1O.O=CC1=C(Cl)C1 | N[C@]1(Cl)O[C@H]1O[C@@H](O)C1=C(Cl)C1 | 42 ± 1
C=C(F)CN.NC(=O)C1=CS1 | C=C(F)CNC(N)(O)C1=CS1 | 45 ± 1
C=CC/C=C/Br.Cln1cccn1 | ClN1N=CCC1C/C=C\C=C\Br | 46 ± 1
FC(F)(Cl)CBr.O=C1C/C1=C/Cl | OC1=C([C@H](Cl)[C@@H](Br)C(F)(F)Cl)C1 | 65 ± 1
C=C1CC(O)N1.CCC(S)CS | CC[C@H](S)CSC[C@@H]1C[C@H](O)N1 | 65 ± 2